Loss of acetylene, calculated (gas phase, no zero-point energy; products apart; closed-shell steps only; machine-learned potential, ±1.7 kJ/mol)

barrier, reaction energy in kJ/mol
C=CC1(C=C)OCCC1=C → C#C.C=C[C-]1[OH+]CCC1=C: 415, 441
C=COC(=O)C1CC1 → C#C.O=C(O)C1CC1: 254, 123
C=CC1(C=C)OCCC1=C → C#C.C=CC1=C(C)CCO1: 270, 124
C=C=C(C=C)C1(C)C=C1 → C#C.CC#CC1(C)C=C1: 302, 163